Easiest reactions found, calculated (gas phase, electronic energies; products apart; closed-shell steps only; machine-learned potential, ±0.6 kcal/mol)

reaction, reaction energy, barrier (kcal/mol)
CC1(C)CNCOC1=O>>C=NCC(C)(C)C(=O)O  4.1  36.2
CC1(C)CNCOC1=O>>CC(C)(C=O)CNC=O  0.2  64.6
CC1(C)CNCOC1=O>>C[C@]12CNCO[C@@]1(O)C2  32.3  85.8
CC1(C)CNCOC1=O>>CC1(C)CN2COC21O  42.4  88.5
CC1(C)CNCOC1=O>>C=NCOC(=O)C(C)C  13.7  107.7
CC1=NC(N)C1=O>>CC(=C=O)/N=C/N  -0.4  26.2
CC1=NC(N)C1=O>>C=C1N2[C@H](N)[C@]12O  42.4  71.1
CC1=NC(N)C1=O>>C=C1NC(N)C1=O  5.3  77.2
CC/C(N)=N/[C@]1(Cl)[C@@H](O)[C@@H]1S>>CC[C@H](N)/N=C(\Cl)[C@@H](O)C=S  -0.9  41.1
CC/C(N)=N/[C@]1(Cl)[C@@H](O)[C@@H]1S>>CC/C(N)=N/C(Cl)(C=S)CO  -9.7  54.7
CCNN(CC)C[SiH3]>>C=NCC.CCN[SiH3]  -16.6  43.9
CCNN(CC)C[SiH3]>>CCN[NH+](CC)C[SiH2-]  41.1  57.5
CCNN(CC)C[SiH3]>>C=C.CCN(N)C[SiH3]  24.0  76.1